Calculated reactions, lowest barriers found (electronic energies, gas phase; machine-learned potential)

product, reaction energy, barrier (kcal/mol)

Start: C/N=N/SCC(C)NP
C/[NH+]=N/SCC(C)N[PH-]	23.6 ± 2.1	24.6 ± 0.7